Calculated reactions (gas phase, no zero-point energy; relative to separate molecules; ±0.8 kcal/mol)

**C1=CCC=C1.CC(=O)CN=C=N**

| product | barrier (kcal/mol) | kind |
|---|---|---|
| CC(=O)CN1C(=N)[C@H]2C=C[C@@H]1C2 | 31.1 | [4+2] cycloaddition |
| C/C(=C/N=C=N)OC1C=CCC1 | 32.5 | addition |